Dissociation, calculated (gas phase, no zero-point energy; products in contact)

barrier, reaction energy in kcal/mol
NC1=C=C(Br)SCC1 | NC1=C=C=[S+]CC1.[Br-] | 41.7 ± 0.6 | 22.0 ± 0.6
NC1=C(CBr)C=C=C1CF | C=C1C=C=C(CF)C1=[NH2+].[Br-] | 21.4 ± 2.1 | 12.7 ± 2.1
CP(C)C(C)(C)[OH2+] | C[C+](C)P(C)C.O | 3.0 ± 0.5 | -14.2 ± 0.5
CC(C)([OH2+])OC(F)(F)F | CC(C)=[O+]C(F)(F)F.O | 0.6 ± 0.6 | -1.6 ± 0.6
COCNC(C)(Cl)CN | COC/[NH+]=C(/C)CN.[Cl-] | 21.9 ± 0.6 | 7.5 ± 0.6
C=[O+]Cc1ccco1 | C=C1C=CC=[O+]1.C=O | 1.1 ± 0.3 | -1.4 ± 0.3